Easiest reactions found, calculated (gas phase, no zero-point energy; products apart, ions in contact; closed-shell steps only; from a machine-learned potential)

C/C(COC(=O)Cl)=N/O
  C/C(COC(=O)Cl)=[NH+]/[O-]   reaction energy 11.1 ± 0.6 kcal/mol, barrier 56.6 ± 0.6 kcal/mol
  C=C(C)N(O)OC(=O)Cl   reaction energy 39.8 ± 0.6 kcal/mol, barrier 59.8 ± 0.6 kcal/mol
  C=C(COC(=O)Cl)NO   reaction energy 13.8 ± 0.6 kcal/mol, barrier 70.3 ± 0.6 kcal/mol
  O/N=C1\COC(O)(Cl)C1   reaction energy 3.8 ± 0.6 kcal/mol, barrier 88.7 ± 0.6 kcal/mol
  C=C1COC(Cl)ON1O   reaction energy 57.7 ± 0.7 kcal/mol, barrier 93.3 ± 0.6 kcal/mol


N=C1N2CC12OCO
  C=O.NC1=NCC1=O   reaction energy -17.6 ± 0.6 kcal/mol, barrier 5.0 ± 0.6 kcal/mol
  C=C(N=C=N)OCO   reaction energy -30.6 ± 0.6 kcal/mol, barrier 38.4 ± 0.6 kcal/mol
  N=C1N=CC1OCO   reaction energy -15.7 ± 0.6 kcal/mol, barrier 51.5 ± 0.6 kcal/mol
  C=O.N=C1N2CC12O   reaction energy 22.0 ± 0.6 kcal/mol, barrier 58.5 ± 0.6 kcal/mol


CCC1(NO)COCO1
  CC/C(COCO)=N\O   reaction energy -2.3 ± 0.6 kcal/mol, barrier 49.8 ± 0.6 kcal/mol
  CC/C(COCO)=N/O   reaction energy -1.7 ± 0.6 kcal/mol, barrier 54.9 ± 0.6 kcal/mol
  CCNC1(O)COCO1   reaction energy -35.7 ± 0.6 kcal/mol, barrier 76.4 ± 0.6 kcal/mol
  CC/C(=N/O)OCOC   reaction energy 5.7 ± 0.6 kcal/mol, barrier 96.3 ± 0.6 kcal/mol


C[C@@H]1N(O)[C@]1(C)S
  CC(=S)C(C)NO   reaction energy -12.9 ± 0.5 kcal/mol, barrier 31.4 ± 0.5 kcal/mol
  C/C=N/C(C)=[SH+].[OH-]   reaction energy 27.5 ± 0.5 kcal/mol, barrier 42.9 ± 0.5 kcal/mol
  CC1=NC1(C)S.O   reaction energy -16.9 ± 0.5 kcal/mol, barrier 63.4 ± 0.5 kcal/mol


C/N=C(/C)[BH-](O)[N+]1=CCCS1
  C/N=C(/C)B(O)/N=C/CCS   reaction energy -23.8 ± 0.8 kcal/mol, barrier 58.1 ± 0.8 kcal/mol
  C/N=C(/C)[BH-](O)N1CCC=[S+]1   reaction energy 25.8 ± 0.8 kcal/mol, barrier 64.9 ± 0.8 kcal/mol


CC(C)C(Cl)(CN)CCl
  CC(C)/C(=C/Cl)CN.Cl   reaction energy 21.0 ± 0.6 kcal/mol, barrier 50.1 ± 0.6 kcal/mol
  CC(C)/C(=C\N)CCl.Cl   reaction energy 16.1 ± 0.6 kcal/mol, barrier 51.0 ± 0.7 kcal/mol
  CC(C)/C(=C\Cl)CN.Cl   reaction energy 20.9 ± 0.6 kcal/mol, barrier 53.4 ± 0.6 kcal/mol
  C=N.CC(C)C(Cl)CCl   reaction energy 23.6 ± 0.6 kcal/mol, barrier 106.1 ± 0.7 kcal/mol
  CCCC(Cl)(CN)CCl   reaction energy 2.6 ± 0.6 kcal/mol, barrier 133.3 ± 0.6 kcal/mol


C=C=C=NCSC(C)N
  C=C=C1[N-]CSC(C)[NH2+]1   reaction energy 20.3 ± 0.6 kcal/mol, barrier 29.0 ± 0.6 kcal/mol
  C=C=CN=C.CC(N)=S   reaction energy -4.1 ± 0.6 kcal/mol, barrier 34.1 ± 0.6 kcal/mol
  C=C[C]/N=C\SC(C)N   reaction energy 3.7 ± 0.6 kcal/mol, barrier 49.8 ± 0.7 kcal/mol
  CC#C/N=C\SC(C)N   reaction energy -14.0 ± 0.6 kcal/mol, barrier 67.6 ± 0.6 kcal/mol


C=NCC(F)CC
  C=N/C=C/CC.F   reaction energy 11.6 ± 0.5 kcal/mol, barrier 58.8 ± 0.5 kcal/mol
  C=NC/C=C/C.F   reaction energy 15.3 ± 0.5 kcal/mol, barrier 61.1 ± 0.5 kcal/mol
  C/C=C\F.C=NC   reaction energy 26.9 ± 0.5 kcal/mol, barrier 61.9 ± 0.5 kcal/mol
  C=N/C=C\CC.F   reaction energy 11.7 ± 0.5 kcal/mol, barrier 63.0 ± 0.5 kcal/mol
  C=NC/C=C\C.F   reaction energy 16.7 ± 0.5 kcal/mol, barrier 63.2 ± 0.5 kcal/mol
  FC1CCCNC1   reaction energy -15.9 ± 0.5 kcal/mol, barrier 72.7 ± 2.1 kcal/mol
  C=NC(CC)CF   reaction energy 1.8 ± 0.5 kcal/mol, barrier 89.6 ± 0.6 kcal/mol
  C[C@@H]1CNC[C@@H]1F   reaction energy -11.1 ± 0.5 kcal/mol, barrier 97.2 ± 0.5 kcal/mol